Calculated reactions (gas phase, electronic energies)

CC[C@H]1[N:1](C)[C@@:2]1(C)[SH:3]>>CCC([NH:1]C)[C:2](C)=[S:3]
broken N1–C2, S3–H4; formed N1–H4
barrier 27.2 ± 0.6 kcal/mol   ΔE -11.1 ± 0.6 kcal/mol

CC[C@@H:1]1[N:2](C)[C@:3]1(C)[SH:4]>>CC[CH:1](/[C:3](C)=[N:2]/C)[SH:4]
broken C1–N2, C3–S4; formed C1–S4
barrier 56.3 ± 2.1 kcal/mol   ΔE -17.3 ± 0.6 kcal/mol

C[C@@]1(S)[C@H:2]([CH2:1]C)[N:3]1C>>CC(S)(/[CH:2]=[CH:1]/C)[NH:3]C
broken C1–H4, C2–N3; formed N3–H4
barrier 65.0 ± 0.6 kcal/mol   ΔE -9.4 ± 0.6 kcal/mol